Easiest reactions found, calculated (gas phase, no zero-point energy; relative to the pair in contact; products in contact; from a machine-learned potential)

reaction, barrier, reaction energy (kJ/mol)
CC(=O)OC(=O)Cc1ccc(F)cc1.O=N[O-] >> CC(=O)O/C([O-])=C/c1ccc(F)cc1.O=NO  70 ± 5  44 ± 5
CC(=O)OC(=O)Cc1ccc(F)cc1.O=N[O-] >> CC(=O)O/C([O-])=C/ON=O.Fc1ccccc1  482 ± 10  129 ± 5
CC(=O)OC(=O)CC(=O)O.O=[N+]=O >> CC#[O+].O=C(O)CC(=O)O[N+](=O)[O-]  88 ± 4  47 ± 4
CCCC(=O)OC(C)=O.O=[N+]=O >> CC#[O+].CCCC(=O)O[N+](=O)[O-]  89 ± 4  72 ± 4